Calculated reaction energies (gas phase, electronic energies; products apart, ions in contact; closed-shell steps only)

{
  "reactant": "CC(C(=O)[O-])S(C)(=O)=O",
  "reactions_kcal_mol": [
    {
      "product": "CC(C(=O)O)=S(C)(=O)[O-]",
      "reaction_energy": 8.5,
      "error": 0.6,
      "type": "[1,3] hydrogen shift"
    },
    {
      "product": "C=S(=O)(O)C(C)C(=O)[O-]",
      "reaction_energy": 49.7,
      "error": 0.7,
      "type": "[1,3] hydrogen shift"
    },
    {
      "product": "COC(=O)C(C)S(=O)[O-]",
      "reaction_energy": 11.4,
      "error": 0.7,
      "type": "[1,4] shift of a group"
    },
    {
      "product": "C=CS(C)(=O)=O.O=[C-]O",
      "reaction_energy": 63.8,
      "error": 0.7
    },
    {
      "product": "COC(=O)C=S(C)(=O)[O-]",
      "reaction_energy": 24.4,
      "error": 0.6,
      "type": "[1,3] shift of a group"
    }
  ]
}

{
  "reactant": "C[C@@H]1CC=C(SCF)[C@@H]1CBr",
  "reactions_kcal_mol": [
    {
      "product": "Br.C=C1C(SCF)=CCC1C",
      "reaction_energy": 14.8,
      "error": 0.8,
      "type": "loss of hydrogen bromide"
    }
  ]
}

{
  "reactant": "CC(O)(O)PC(=O)Br",
  "reactions_kcal_mol": [
    {
      "product": "Br.CC(O)(O)P=C=O",
      "reaction_energy": 16.9,
      "error": 0.6,
      "type": "loss of hydrogen bromide"
    },
    {
      "product": "CC(O)(O)PBr.[C-]#[O+]",
      "reaction_energy": -6.6,
      "error": 0.6,
      "type": "loss of carbon monoxide"
    },
    {
      "product": "CC(O)(O)C(=O)PBr",
      "reaction_energy": -8.9,
      "error": 0.6
    },
    {
      "product": "CC(=O)PC(=O)Br.O",
      "reaction_energy": 8.3,
      "error": 0.6,
      "type": "loss of water"
    },
    {
      "product": "C/C(O)=P/C(=O)Br.O",
      "reaction_energy": 10.0,
      "error": 0.6,
      "type": "loss of water"
    },
    {
      "product": "C/C(O)=P\\C(=O)Br.O",
      "reaction_energy": 13.2,
      "error": 0.6,
      "type": "loss of water"
    },
    {
      "product": "C.O=C(O)PC(=O)Br",
      "reaction_energy": 1.3,
      "error": 0.6,
      "type": "loss of methane"
    }
  ]
}

{
  "reactant": "O=CC1C=NNC1",
  "reactions_kcal_mol": [
    {
      "product": "O[C@@H]1[C@@H]2CN=N[C@H]12",
      "reaction_energy": 18.3,
      "error": 0.5
    },
    {
      "product": "[O-]/C=C1\\C=N[NH2+]C1",
      "reaction_energy": 24.6,
      "error": 0.5,
      "type": "hydrogen shift"
    },
    {
      "product": "O=CC1[CH-][NH+]=NC1",
      "reaction_energy": 23.4,
      "error": 0.5,
      "type": "hydrogen shift"
    },
    {
      "product": "C=O.c1cn[nH]c1",
      "reaction_energy": 0.3,
      "error": 0.5,
      "type": "loss of formaldehyde"
    },
    {
      "product": "[O-]/C=C1\\CN=[NH+]C1",
      "reaction_energy": 50.3,
      "error": 2.1,
      "type": "[1,2] hydrogen shift"
    },
    {
      "product": "O/C=C1\\C=NNC1",
      "reaction_energy": 5.0,
      "error": 0.5,
      "type": "[1,3] hydrogen shift"
    },
    {
      "product": "C1=CN=NC1.C=O",
      "reaction_energy": 27.5,
      "error": 0.5,
      "type": "loss of formaldehyde"
    },
    {
      "product": "O=CC1[C]NNC1",
      "reaction_energy": 34.9,
      "error": 0.5,
      "type": "[1,2] hydrogen shift"
    }
  ]
}

{
  "reactant": "C=C1PC1(OC)OP",
  "reactions_kcal_mol": [
    {
      "product": "COC1(OP)P=C1C",
      "reaction_energy": -11.2,
      "error": 0.6
    },
    {
      "product": "COC1=[PH]=C1C.O=P",
      "reaction_energy": 15.0,
      "error": 0.6
    },
    {
      "product": "C=C(PC)C(=O)OP",
      "reaction_energy": -52.6,
      "error": 0.6
    },
    {
      "product": "C=C1P=C1OP.CO",
      "reaction_energy": 16.6,
      "error": 0.6,
      "type": "loss of methanol"
    },
    {
      "product": "C=C1P=C1OC.OP",
      "reaction_energy": 10.5,
      "error": 0.6
    },
    {
      "product": "C=O.CC1=[PH]=C1OP",
      "reaction_energy": 16.2,
      "error": 0.6,
      "type": "loss of formaldehyde"
    }
  ]
}

{
  "reactant": "O[BH2-]/[NH+]=C\\c1ccc(C(F)(F)F)cc1",
  "reactions_kcal_mol": [
    {
      "product": "OBN/C=C1/C=CC(C(F)(F)F)=CC1",
      "reaction_energy": -19.0,
      "error": 1.0,
      "type": "[1,5] hydrogen shift"
    }
  ]
}

{
  "reactant": "CCC(Cl)(OC)C(=O)F",
  "reactions_kcal_mol": [
    {
      "product": "C/C=C(/OC)C(=O)F.Cl",
      "reaction_energy": 16.5,
      "error": 0.6,
      "type": "loss of hydrogen chloride"
    },
    {
      "product": "CCC(=O)C(=O)F.CCl",
      "reaction_energy": 6.6,
      "error": 0.6,
      "type": "loss of chloromethane"
    },
    {
      "product": "C=O.CC/C(Cl)=C(/O)F",
      "reaction_energy": 32.3,
      "error": 0.6,
      "type": "loss of formaldehyde"
    },
    {
      "product": "CCC(F)(Cl)C(=O)OC",
      "reaction_energy": -4.3,
      "error": 0.6
    },
    {
      "product": "CCC1(Cl)OCC1=O.F",
      "reaction_energy": 22.7,
      "error": 0.6,
      "type": "loss of hydrogen fluoride"
    }
  ]
}

{
  "reactant": "COC(=O)CCC(=O)[O-]",
  "reactions_kcal_mol": [
    {
      "product": "CO/C([O-])=C/CC(=O)O",
      "reaction_energy": 9.9,
      "error": 0.4,
      "type": "[1,4] hydrogen shift"
    },
    {
      "product": "CO/C([O-])=C\\CC(=O)O",
      "reaction_energy": 15.2,
      "error": 0.4,
      "type": "[1,4] hydrogen shift"
    },
    {
      "product": "COC(=O)C/C=C(\\[O-])O",
      "reaction_energy": 22.8,
      "error": 0.4,
      "type": "[1,3] hydrogen shift"
    },
    {
      "product": "CO[C-]=O.O=C1CCO1",
      "reaction_energy": 63.6,
      "error": 0.4
    },
    {
      "product": "CO/C(O)=C\\CC(=O)[O-]",
      "reaction_energy": 31.9,
      "error": 0.4,
      "type": "[1,3] hydrogen shift"
    },
    {
      "product": "COC1([O-])COC(=O)C1",
      "reaction_energy": 29.1,
      "error": 0.4
    }
  ]
}

{
  "reactant": "C=C=C(NC)C(C)C",
  "reactions_kcal_mol": [
    {
      "product": "C=C[C-]([NH+]=C)C(C)C",
      "reaction_energy": 10.0,
      "error": 0.6,
      "type": "[1,4] hydrogen shift"
    },
    {
      "product": "C=C/C(=N/C)C(C)C",
      "reaction_energy": -13.8,
      "error": 0.6,
      "type": "[1,3] hydrogen shift"
    },
    {
      "product": "CC1=C(C(C)C)N1C",
      "reaction_energy": 30.9,
      "error": 0.6
    }
  ]
}

{
  "reactant": "COc1ccc(CCC(=O)[O-])cc1",
  "reactions_kcal_mol": [
    {
      "product": "COc1ccc(C/C=C(\\[O-])O)cc1",
      "reaction_energy": 22.6,
      "error": 0.5,
      "type": "[1,3] hydrogen shift"
    },
    {
      "product": "[CH2-]CC(=O)Oc1ccc(OC)cc1",
      "reaction_energy": 72.7,
      "error": 0.6,
      "type": "[1,4] shift of a group"
    },
    {
      "product": "C=C.COc1ccc(C(=O)[O-])cc1",
      "reaction_energy": 20.0,
      "error": 0.5,
      "type": "loss of ethylene"
    }
  ]
}

{
  "reactant": "C=C1CC1C(O)(O)CC",
  "reactions_kcal_mol": [
    {
      "product": "C=C1CC1C(=O)CC.O",
      "reaction_energy": 7.2,
      "error": 0.4,
      "type": "loss of water"
    },
    {
      "product": "CC1=CC1.CCC(=O)O",
      "reaction_energy": 12.2,
      "error": 0.4
    },
    {
      "product": "C=C1C/C1=C(\\O)CC.O",
      "reaction_energy": 24.9,
      "error": 0.4,
      "type": "loss of water"
    },
    {
      "product": "C=C1CC1/C(O)=C/C.O",
      "reaction_energy": 19.5,
      "error": 0.4,
      "type": "loss of water"
    },
    {
      "product": "C=C1CC1.CCC(=O)O",
      "reaction_energy": 0.8,
      "error": 0.4
    },
    {
      "product": "C=C1CC1C(=O)O.CC",
      "reaction_energy": -0.8,
      "error": 0.4,
      "type": "loss of ethane"
    },
    {
      "product": "C#CC(C)C(O)(O)CC",
      "reaction_energy": -4.3,
      "error": 0.4
    }
  ]
}

{
  "reactant": "CC1(C)CON=C(Cl)C1",
  "reactions_kcal_mol": [
    {
      "product": "C=C(C)C.C=C(Cl)N=O",
      "reaction_energy": 48.4,
      "error": 0.7,
      "type": "retro-[4+2] cycloaddition"
    },
    {
      "product": "C=C(C)CONC(=C)Cl",
      "reaction_energy": 31.6,
      "error": 0.6
    },
    {
      "product": "CCC1(C)CC(Cl)=NO1",
      "reaction_energy": -3.2,
      "error": 0.6
    },
    {
      "product": "CC(C)(C)/C=C(/Cl)N=O",
      "reaction_energy": 26.3,
      "error": 0.6
    }
  ]
}